Isomers by computed energy, kJ/mol (gas phase, electronic energies; best shapes found; machine-learned potential, ±1.8 kJ/mol)

isomer,energy
CC(=O)C[SiH2]O,0
C=C(CO)O[SiH3],158
O=C(CO)C[SiH3],185
OC/C(O)=C/[SiH3],231
O/C=C(/O)C[SiH3],250